Reactions found by calculation (gas phase, electronic energies; relative to separate molecules; from a machine-learned potential)

CC1(C#N)[NH:1][S:2]1.CS/[CH:3]=[CH:4]\NN>>CS[CH:3]1[NH+:1](C(C)(C#N)[S-:2])[CH:4]1NN
broken N1–S2; formed N1–C3, N1–C4
barrier 39.6 ± 2.2 kcal/mol   ΔE = -1.5 ± 0.8 kcal/mol